Calculated relative energies of isomers, kcal/mol (gas phase, no zero-point energy; best shapes found; machine-learned potential, ±0.6 kcal/mol)

BC(C)(CCS)C(N)=O < B[C@@]1(C)CCS[C@@]1(N)O < BC(C)(CCS)C(=N)O
0.0, 6.3, 12.3